Lowest calculated barriers found (gas phase, no zero-point energy; products apart; closed-shell steps only; from a machine-learned potential)

**C/[O+]=C(/Cc1cccs1)O[B-](F)(F)F**

| product | barrier (kJ/mol) | reaction energy (kJ/mol) |
|---|---|---|
| CC1(CC(=O)O[B-](F)(F)F)C=CC=[S+]1 | 292 ± 4 | 99 ± 4 |
| CO/C(O)=C\c1cccs1.FB(F)F | 324 ± 4 | 151 ± 4 |
| C=O.FB(F)F.O[C]Cc1cccs1 | 487 ± 4 | 413 ± 4 |

* * *

**CCC1=NC[C@@H]2C[C@H]1CO2**

| product | barrier (kJ/mol) | reaction energy (kJ/mol) |
|---|---|---|
| CCC1=NC=CCC1CO | 284 ± 3 | 29 ± 3 |
| C=COC/C=C(/CC)N=C | 325 ± 3 | 158 ± 3 |
| CCC1=NCC=CC1CO | 344 ± 3 | 31 ± 3 |
| CC=C=NCC1CCCO1 | 444 ± 3 | 117 ± 3 |

* * *

**PNCC1=COCON1**

| product | barrier (kJ/mol) | reaction energy (kJ/mol) |
|---|---|---|
| C=O.N=C(C=O)CNP | 83 ± 3 | -90 ± 3 |
| PNCC1=NOCOC1 | 201 ± 9 | -39 ± 3 |
| OC1NC(CNP)=CO1 | 239 ± 3 | -186 ± 3 |

* * *

**Cc1c(S)[nH][nH]c1=S**

| product | barrier (kJ/mol) | reaction energy (kJ/mol) |
|---|---|---|
| Cc1c(S)n[nH]c1S | 141 ± 2 | -33 ± 2 |
| CC1=C([S-])N[NH2+]C1=S | 186 ± 2 | 85 ± 2 |
| C/C(C(=N)S)=C1/NS1 | 190 ± 2 | 137 ± 2 |
| CC1=C([S-])[NH+]=NC1S | 213 ± 2 | 142 ± 9 |
| CC1=C([S-])[NH2+]N=C1S | 217 ± 2 | 74 ± 2 |
| CC1C(=S)NNC1=S | 227 ± 2 | 8 ± 2 |
| CC1(C(=N)S)SC1=N | 265 ± 9 | 51 ± 2 |

* * *

**C/C=C1\BC(C)CC1**

| product | barrier (kJ/mol) | reaction energy (kJ/mol) |
|---|---|---|
| B/C(=C\C)CCC=C | 116 ± 2 | 93 ± 2 |
| B/C(=C\C)C/C=C/C | 172 ± 2 | 98 ± 2 |
| C[C@@H]1B2[C@H]1CC[C@@H]2C | 358 ± 2 | 109 ± 2 |

* * *

**C=C[SiH2]/C(O)=N/C**

| product | barrier (kJ/mol) | reaction energy (kJ/mol) |
|---|---|---|
| C=C[SiH2]O.[C-]#[N+]C | 132 ± 2 | -26 ± 2 |
| CC=[SiH2].CN=C=O | 204 ± 2 | 96 ± 2 |
| C=C/[SiH]=C(\O)NC | 225 ± 2 | 119 ± 2 |
| C=N[C@@]1(O)[SiH2][C@@H]1C | 251 ± 2 | 98 ± 2 |
| C=C[SiH]=C=NC.O | 282 ± 2 | 173 ± 2 |
| CN1CC[SiH2]C1=O | 295 ± 9 | -113 ± 2 |